Easiest reactions found, calculated (electronic energies, gas phase; products apart; from a machine-learned potential, ±0.6 kcal/mol)

reactant: CCC1=COC1(C)C=O
product: CC/C(C=O)=C(\C)C=O
barrier: 24 kcal/mol
reaction energy: -22 kcal/mol

reactant: CCC1=COC1(C)C=O
product: CC=C=CO/C(C)=C/O
barrier: 60 kcal/mol
reaction energy: 22 kcal/mol

reactant: C#CC1=CCN=C1C=O
product: C#CC1=C(C=O)N=CC1
barrier: 27 kcal/mol
reaction energy: 0 kcal/mol

reactant: C#CC1=CCN=C1C=O
product: C1=C=COC=C=NCC=1
barrier: 64 kcal/mol
reaction energy: 51 kcal/mol

reactant: CB(CC(C)CO)N=N
product: CBCC(C)CO.N#N
barrier: 23 kcal/mol
reaction energy: -29 kcal/mol

reactant: CB(CC(C)CO)N=N
product: CB(N=N)OCC(C)C
barrier: 45 kcal/mol
reaction energy: -29 kcal/mol

reactant: CB(CC(C)CO)N=N
product: CB(O)N=N.CC1CC1
barrier: 54 kcal/mol
reaction energy: -8 kcal/mol

reactant: CB(CC(C)CO)N=N
product: CC(CO)CB1NN1C
barrier: 55 kcal/mol
reaction energy: 7 kcal/mol

reactant: CB(CC(C)CO)N=N
product: C=O.CCCB(C)N=N
barrier: 91 kcal/mol
reaction energy: 20 kcal/mol

reactant: CC=C=C(C)/C=N/C
product: CC#C/C(C)=C\NC
barrier: 46 kcal/mol
reaction energy: 2 kcal/mol

reactant: CC=C=C(C)/C=N/C
product: CN/C=C(/C)C1=CC1
barrier: 65 kcal/mol
reaction energy: 23 kcal/mol